[R]C(=C)C with hydrogen bromide (addition): calculated barriers against R (gas phase, no zero-point energy; relative to separate molecules; lowest routes found)

R = fluoromethyl: Br.C=C(C)CF → CC(C)(Br)CF

R,barrier / kcal/mol,reaction energy / kcal/mol
dimethylamino,-3.2 ± 0.5,-23.8 ± 0.5
acetamido,7.7 ± 0.6,-20.1 ± 0.6
hydroxy,14.2 ± 0.4,-21.1 ± 0.4
mercapto,19.2 ± 0.4,-19.8 ± 0.4
2-hydroxyethyl,24.0 ± 0.5,-21.1 ± 0.5
methoxymethyl,24.7 ± 0.5,-23.9 ± 0.5
fluoro,27.6 ± 0.4,-22.2 ± 0.4
fluoromethyl,28.7 ± 0.4,-23.9 ± 0.5
H,30.3 ± 0.3,-23.6 ± 0.3
bromo,31.7 ± 0.5,-20.1 ± 0.4
methoxycarbonyl,33.8 ± 0.6,-18.8 ± 0.6
cyano,37.9 ± 2.1,-17.2 ± 0.5
methylsulfonyl,41.0 ± 0.6,-21.3 ± 0.6